Loss of ammonia: 12 computed examples (electronic energies, gas phase; closed-shell steps only; machine-learned potential, ±3 kJ/mol)

(barrier; kJ/mol)
CNC(C)(C)NCN>>C=NC(C)(C)NC.N  228
CC(=O)[C@H](N)[C@@](C)(N)O>>CC(=O)C(N)C(C)=O.N  165
NCC1=NCO[C@H](CBr)[C@@H]1N>>N.NCC1=CC(CBr)OC=N1  254
CSC[C@H](N=O)OC[C@H](C)N>>C=CCOC(CSC)N=O.N  338
CC[C@H]([SiH3])[C@@](N)(CO)OC>>CCC([SiH3])/C(=C\O)OC.N  320
CC[C@H]([SiH3])[C@@](N)(CO)OC>>CC/C([SiH3])=C(\CO)OC.N  274
C[C@H]1C[C@@]1(N)CC=O>>CC1C/C1=C/C=O.N  247
CC(N)C1(C)COC1>>C=CC1(C)COC1.N  291
NC1(O)OCNC=C1Cl>>N.O=C1OCNC=C1Cl  163
CC(/C=N/N)B1CN(O)C1>>CC(C#N)B1CN(O)C1.N  248
C#C/C(=C\OC)CCN>>C#C/C(C=C)=C\OC.N  292
CN1[C@H](N)CN[C@@]1(N)O>>CN1C(=O)NCC1N.N  166